Calculated reactions, lowest barriers found (gas phase, no zero-point energy; reactants and products apart; closed-shell steps only; machine-learned potential)

**CC1=CCNCC1CCN**
1. C=CN.CC1=CCNCC1; Ea = 61.5 ± 0.8 kcal/mol, energy change 18.7 ± 0.7 kcal/mol
2. C=CC1CNCC=C1C.N; Ea = 72.0 ± 0.7 kcal/mol, energy change 13.9 ± 0.7 kcal/mol
3. C=NC/C=C(/C)CCCN; Ea = 107.7 ± 0.7 kcal/mol, energy change 18.1 ± 0.7 kcal/mol

**COC([SiH3])c1ccccc1**
1. C=O.[SiH3]/C=C1/C=CC=CC1; Ea = 59.9 ± 0.7 kcal/mol, energy change 36.2 ± 0.7 kcal/mol
2. C=O.[SiH3]/C=C1\C=CC=CC1; Ea = 61.1 ± 0.7 kcal/mol, energy change 37.3 ± 0.7 kcal/mol
3. [SiH3][C@H]1OC[C@@H]2C=CCC=C21; Ea = 96.6 ± 2.1 kcal/mol, energy change 17.4 ± 0.7 kcal/mol

**C/C=C/C#N.c1ccncc1**
1. C[C@H]1[C@H]2C=C[C@H](N=C2)[C@@H]1C#N; Ea = 31.7 ± 0.8 kcal/mol, energy change -2.2 ± 0.8 kcal/mol
2. C=C[C@H](C#N)[C@@H]1C=CC=CN1; Ea = 36.6 ± 0.8 kcal/mol, energy change 9.9 ± 0.8 kcal/mol
3. C=C[C@H](C#N)[C@@H]1CC=CC=N1; Ea = 53.5 ± 0.8 kcal/mol, energy change 12.4 ± 0.8 kcal/mol
4. C=C[C@H](C#N)[C@H]1CC=CC=N1; Ea = 55.9 ± 0.8 kcal/mol, energy change 10.7 ± 0.8 kcal/mol
5. C[C@H]1C=C=N[C@H]2N=CC=C[C@H]21; Ea = 61.2 ± 0.8 kcal/mol, energy change 51.1 ± 0.8 kcal/mol
6. C[C@H]1C=C=N[C@@H]2N=CC=C[C@@H]21; Ea = 62.1 ± 0.8 kcal/mol, energy change 49.7 ± 0.8 kcal/mol
7. CC(C=C=N)c1ccccn1; Ea = 69.6 ± 0.8 kcal/mol, energy change 1.1 ± 0.8 kcal/mol

**CC[C@]1(C(C)C)C[C@]1(C)N**
1. C/C=C(\C(C)C)C(C)(C)N; Ea = 76.8 ± 0.7 kcal/mol, energy change -6.5 ± 0.7 kcal/mol
2. CCC(C)(C(C)=N)C(C)C; Ea = 82.7 ± 0.7 kcal/mol, energy change -12.7 ± 0.7 kcal/mol

**C/C=C(\CC)C(=O)NCF**
1. C/C=C(CC)/C(O)=N\CF; Ea = 44.9 ± 0.7 kcal/mol, energy change 15.3 ± 0.7 kcal/mol
2. C=NC(=O)/C(=C/C)CC.F; Ea = 51.3 ± 0.7 kcal/mol, energy change 22.3 ± 0.7 kcal/mol
3. C/C=C\CC.O=C=NCF; Ea = 75.9 ± 0.7 kcal/mol, energy change 23.9 ± 0.7 kcal/mol
4. C.C=CC(=C)C(=O)NCF; Ea = 81.4 ± 0.7 kcal/mol, energy change 21.8 ± 0.7 kcal/mol

**C#[N+][O-].C[Si](C)(C)/C=C/C#N**
1. C[Si](C)(C)/C=C/c1ncno1; Ea = 15.0 ± 0.8 kcal/mol, energy change -54.7 ± 0.8 kcal/mol
2. [CH]N(/C=C/C#N)O[Si](C)(C)C; Ea = 59.0 ± 2.2 kcal/mol, energy change -12.2 ± 0.8 kcal/mol

**Clc1ccc(C(Cl)c2ccccc2)cc1**
1. ClC1=C[C@H]2C3=C[C@@H]1[C@@H]1C=CC=C([C@@H]3Cl)[C@@H]12; Ea = 92.8 ± 1.2 kcal/mol, energy change 73.1 ± 1.1 kcal/mol

**C=C(N)N(CC)C(C)(C)Cl**
1. C=C([NH-])[NH+](CC)C(C)(C)Cl; Ea = 50.6 ± 0.7 kcal/mol, energy change 39.4 ± 0.7 kcal/mol
2. C/C(N)=N/C(C)(C)Cl.C=C; Ea = 57.3 ± 0.7 kcal/mol, energy change 7.5 ± 0.7 kcal/mol
3. CCN(C(C)=N)C(C)(C)Cl; Ea = 68.5 ± 0.7 kcal/mol, energy change -5.2 ± 0.7 kcal/mol
4. C=C(C)Cl.C=C(N)NCC; Ea = 76.6 ± 0.7 kcal/mol, energy change 19.6 ± 0.7 kcal/mol
5. C=C.C=C(N)NC(C)(C)Cl; Ea = 76.9 ± 0.7 kcal/mol, energy change 18.9 ± 0.7 kcal/mol